Lowest calculated barriers found (gas phase, electronic energies)

# C#C[C@H]1C[C@H]2NCC(C)=C1O2
  C#CC(CC=N)C(=O)C(=C)C   reaction energy -20 ± 1 kcal/mol   Ea = 26 ± 1 kcal/mol
  C#C/C=C1/O[C@H]2C[C@]1(C)CN2   reaction energy -30 ± 1 kcal/mol   Ea = 45 ± 2 kcal/mol
  C#CC(C)C1=C(C)CN=CO1   reaction energy -26 ± 1 kcal/mol   Ea = 89 ± 1 kcal/mol